Computed reactions, easiest found (electronic energies, gas phase; reactants and products apart; closed-shell steps only; from a machine-learned potential)

C=CN/C(O)=C(\C)N

| product | barrier (kJ/mol) | reaction energy (kJ/mol) | kind |
|---|---|---|---|
| C/C=[NH+]\C([O-])=C(/C)N | 121 ± 2 | 52 ± 2 | [1,5] hydrogen shift |
| C=C(N)[C@@]1(O)N[C@H]1C | 213 ± 2 | 35 ± 2 |  |
| C/C=N/C(O)=C(\C)N | 262 ± 2 | -31 ± 2 | [1,3] hydrogen shift |
| C=C/N=C(\O)C(C)N | 276 ± 2 | -28 ± 2 | [1,3] hydrogen shift |
| C#C.CC(N)C(=N)O | 278 ± 2 | 110 ± 2 | loss of acetylene |
| C=CN=C=C(C)N.O | 288 ± 2 | 121 ± 2 | loss of water |


C[BH-](C(C)=C=O)[NH+]1CCC(C)N1

| product | barrier (kJ/mol) | reaction energy (kJ/mol) | kind |
|---|---|---|---|
| C[BH-]1C(C)N2C(C)CC[NH+]12.[C-]#[O+] | 288 ± 4 | 31 ± 4 | loss of carbon monoxide |


CC(O)CCBr.OC1=CCC=C1

| product | barrier (kJ/mol) | reaction energy (kJ/mol) | kind |
|---|---|---|---|
| OC1=CCC[C@@H]1C[C@H](O)CCBr | 266 ± 4 | -80 ± 4 | addition |


C=CBN(C(C)=O)C(O)O

| product | barrier (kJ/mol) | reaction energy (kJ/mol) | kind |
|---|---|---|---|
| C=CBN(C=O)C(C)=O.O | 194 ± 3 | 30 ± 3 | loss of water |
| CC(=O)N1B[C@@H](C)O[C@@H]1O | 233 ± 3 | -39 ± 3 |  |
| C=CBNC(C)=O.O=CO | 255 ± 3 | -3 ± 3 | loss of formic acid |
| CC(=O)N1BCCOC1O | 268 ± 3 | -42 ± 3 |  |
| CC(=O)N(B1CC1)C(O)O | 316 ± 3 | 62 ± 3 |  |
| C=C=O.C=CBNC(O)O | 355 ± 3 | 137 ± 3 | loss of ketene |


CCC(N)(Cl)C(F)=S

| product | barrier (kJ/mol) | reaction energy (kJ/mol) | kind |
|---|---|---|---|
| CCC(=N)C(F)=S.Cl | 113 ± 2 | 58 ± 2 | loss of hydrogen chloride |
| C/C=C(\N)C(F)=S.Cl | 128 ± 2 | 44 ± 2 | loss of hydrogen chloride |
| C=C.N/C(Cl)=C(/F)S | 230 ± 2 | 159 ± 2 | loss of ethylene |
| C=C.N/C(Cl)=C(\F)S | 236 ± 2 | 159 ± 2 | loss of ethylene |
| C[C@@H](Cl)[C@H](N)C(F)=S | 255 ± 3 | 1 ± 2 |  |


NC[C@@]12NC[C@@H]1[C@H]2F

| product | barrier (kJ/mol) | reaction energy (kJ/mol) | kind |
|---|---|---|---|
| NCC1(F)C=CCN1 | 108 ± 3 | -179 ± 2 |  |
| NCC1=NCC1CF | 274 ± 2 | -83 ± 2 |  |
| NCC1(CF)C=CN1 | 287 ± 2 | -46 ± 2 |  |


CC(Cl)=C=C(C)Cl

| product | barrier (kJ/mol) | reaction energy (kJ/mol) | kind |
|---|---|---|---|
| C=C(Cl)C#CC.Cl | 206 ± 2 | 70 ± 2 | loss of hydrogen chloride |
| CC1=C(Cl)C1(C)Cl | 257 ± 9 | 53 ± 2 |  |
| C=C(Cl)/C=C(/C)Cl | 279 ± 2 | -45 ± 2 | [1,3] hydrogen shift |


Cc1ccc(C(O)COP(=O)(O)O)cc1

| product | barrier (kJ/mol) | reaction energy (kJ/mol) | kind |
|---|---|---|---|
| Cc1ccc(C2COP(O)(O)(O)O2)cc1 | 100 ± 4 | 36 ± 4 |  |